[1,3] hydrogen shift, calculated (gas phase, electronic energies; closed-shell steps only; from a machine-learned potential)

(barrier, reaction energy; kcal/mol)
CCC(Cl)C(C)(C)NC>>CC[C-](Cl)C(C)(C)[NH2+]C  63.6 ± 0.6  60.0 ± 0.6
CNC1=C=CCCN1>>CNC1=NCCC=C1  63.0 ± 0.6  -44.4 ± 0.6
CC[C@]1(C(C)=O)C[C@H](C)P1>>C=C(O)[C@@]1(CC)C[C@H](C)P1  70.3 ± 0.7  14.9 ± 0.7
CC1OC=CCC1=O>>CC1OC=CC=C1O  68.6 ± 0.3  6.9 ± 0.3
CC(=O)O/C=C/C=C=O>>C=C(O)O/C=C/C=C=O  79.1 ± 0.4  30.0 ± 0.4
CC#CC(C)C(=S)C(C)=O>>C=C(O)C(=S)C(C)C#CC  70.0 ± 0.7  5.6 ± 0.7
CC(=O)C(C(C)=O)=C(C)N>>C=C(O)/C(C(C)=O)=C(/C)N  69.4 ± 0.7  17.0 ± 0.7
NC(N)(C=O)C1CC1>>NC([NH3+])(C=O)[C-]1CC1  68.4 ± 0.6  61.9 ± 0.6
CC1OC(N)=NNC1=O>>CC1OC(=N)NNC1=O  57.5 ± 0.6  12.0 ± 0.6
C/C=C(/N)C(C)CC>>CCC(=N)C(C)CC  61.6 ± 0.6  -5.3 ± 0.6
N/C=C/C(=S)CCN>>N=CCC(=S)CCN  61.7 ± 0.6  8.4 ± 0.6
CCOC(=N)C(C)N>>CCO/C(N)=C(/C)N  90.5 ± 0.6  13.3 ± 0.6
CC(C)=C(O)C(C)[SiH3]>>CC(C)C(=O)C(C)[SiH3]  58.2 ± 0.6  -13.0 ± 0.6
CC[C@H](NC)N(N)[C@@H](S)CN>>CCC(NC)[NH+](N)C([S-])CN  34.9 ± 0.8  10.8 ± 0.8
SC1=CC=NCC1>>S=C1CC=NCC1  55.4 ± 0.5  0.8 ± 0.5
CC1OC(N)=NNC1=O>>CC1OC(N)=NN=C1O  49.3 ± 0.6  12.5 ± 0.6
C=C(CSN)C(O)=S>>C=C(CSN)C(=O)S  30.1 ± 0.6  -1.1 ± 0.6
C=NCC1=C=C(C)SCC1>>C=N/C=C1/C=C(C)SCC1  48.9 ± 0.7  -41.8 ± 0.7
C#[N+][BH2-]C>>C=NBC  20.3 ± 0.3  -26.6 ± 0.3
CNC1=C=CCCN1>>C[N-]C1=C=CCC[NH2+]1  47.4 ± 0.6  26.8 ± 0.6
O=C=C/C=C\F>>O=CC=C=CF  78.4 ± 0.4  18.4 ± 0.4
C=C(PO)C(O)(S)C=N>>C/C(=P/O)C(O)(S)C=N  51.4 ± 0.6  -9.7 ± 0.6
CP1CCC(=N)OC1>>CP1CC=C(N)OC1  65.9 ± 0.6  6.2 ± 0.6
CSOC(C)=O>>C=C(O)OSC  74.8 ± 0.4  25.0 ± 0.4
CO/C=C(/N)[C@H]1N[C@H]1C>>CO/C=C(/[NH3+])[C-]1NC1C  81.0 ± 0.6  77.1 ± 0.6